Computed reactions and barriers (gas phase, electronic energies; reactants and products apart; closed-shell steps only; machine-learned potential)

CS[S:1][C:2]1(N)CO[NH:3]1 → CS[SH:1].N[C:2]1=[N:3]OC1 (fragmentation): broken S1–C2, N3–H4; formed S1–H4; barrier 31.8 ± 0.6 kcal/mol, energy change +11.7 ± 0.6 kcal/mol

CSS[C:1]1(N)[CH2:2][O:3][NH:4]1 → CSS[C:1](N)=[NH:4].[CH2:2]=[O:3] (retro-[2+2] cycloaddition): broken C1–C2, O3–N4; barrier 38.5 ± 2.1 kcal/mol, energy change -38.5 ± 0.6 kcal/mol

N[C:4]1([S:3][S:2][CH3:1])CO[NH:5]1 → N[C:4](CO[NH2:5])=[S:3].[CH2:1]=[S:2] (fragmentation): broken C1–H6, S2–S3, C4–N5; formed N5–H6; barrier 57.5 ± 0.6 kcal/mol, energy change +10.9 ± 0.6 kcal/mol

CSS[C:1]1([NH2:2])CO[NH:3]1 → CSS[C:1]1=[N:3]OC1.[NH3:2] (loss of ammonia): broken C1–N2, N3–H4; formed N2–H4; barrier 62.2 ± 0.6 kcal/mol, energy change +9.3 ± 0.6 kcal/mol

CCO[C:2]#[C:1]C.N[CH:3](/N=[CH:5]\F)[Br:4] → CCO/[C:2](=[C:1](/C)[CH:5](F)/N=[CH:3]/N)[Br:4] (two become one): broken C3–Br4; formed C1–C5, C2–Br4; barrier 12.9 ± 0.9 kcal/mol, energy change -51.1 ± 0.8 kcal/mol

CCO[C:2]#[C:1]C.N[CH:3](Br)/N=[CH:4]\F → CCO/[CH:2]=[C:1](\C)[CH:4](F)/N=[C:3](\N)Br (addition): broken C3–H5; formed C1–C4, C2–H5; barrier 35.6 ± 0.9 kcal/mol, energy change -51.4 ± 0.8 kcal/mol

C/[CH:1]=C1\[SiH2]C(=[S:4])[S:3][NH:2]1 → C[CH:1]1C(=[NH:2])[SiH2]C(=[S:3])[S:4]1 ([3,3] sigmatropic shift): broken N2–S3; formed C1–S4; barrier 47.1 ± 0.6 kcal/mol, energy change -13.5 ± 0.6 kcal/mol

C/C=C1/NSC(=[S:1])[SiH2:2]1 → C/C=C1/NSC([SH:1])=[SiH:2]1 ([1,3] hydrogen shift): broken Si2–H3; formed S1–H3; barrier 52.0 ± 0.6 kcal/mol, energy change +27.4 ± 0.6 kcal/mol

C/[CH:1]=C1\[SiH2]C(=S)S[NH:2]1 → C[CH2:1]C1=[N:2]SC(=S)[SiH2]1 ([1,3] hydrogen shift): broken N2–H3; formed C1–H3; barrier 59.3 ± 0.6 kcal/mol, energy change -10.1 ± 0.6 kcal/mol

C/C=C1/N[S:1][C:2](=S)[SiH2:3]1 → C/C=C(/N[SH:1])[SiH:3]=[C:2]=S (rearrangement): broken S1–C2, Si3–H4; formed S1–H4; barrier 67.1 ± 0.6 kcal/mol, energy change +40.2 ± 0.6 kcal/mol

CC1C[O:3][S:4]C1.C[C:2](C(O)F)=[CH2:1] → C[C@@H]1C[O:3][C@:2](C)([C@@H](O)F)[CH2:1][S:4]C1 (two become one): broken O3–S4; formed C1–S4, C2–O3; barrier 51.0 ± 0.8 kcal/mol, energy change -34.5 ± 0.8 kcal/mol

C[C:2](C(O)F)=[CH2:1].C[CH:3]1COSC1 → C[C:2]([C@@H](O)F)([CH3:1])[C@@:3]1(C)COSC1 (addition): broken C3–H4; formed C1–H4, C2–C3; barrier 88.9 ± 0.8 kcal/mol, energy change -22.1 ± 0.8 kcal/mol

CC1CSO[CH2:3]1.C[C:2](C(O)F)=[CH2:1] → C[C@@H]1CSO[C@H:3]1[CH2:1][C@H:2](C)[C@H](O)F (addition): broken C3–H4; formed C1–C3, C2–H4; barrier 89.7 ± 0.8 kcal/mol, energy change -28.4 ± 0.8 kcal/mol

CC1CSO[CH2:3]1.C[C:2](C(O)F)=[CH2:1] → C[C@@H]1CSO[C@H:3]1[CH2:1][C@@H:2](C)[C@H](O)F (addition): broken C3–H4; formed C1–C3, C2–H4; barrier 90.0 ± 0.9 kcal/mol, energy change -27.2 ± 0.8 kcal/mol

CC1COS[CH2:3]1.C[C:2](C(O)F)=[CH2:1] → C[C@H]1COS[C@H:3]1[CH2:1][C@@H:2](C)[C@H](O)F (addition): broken C3–H4; formed C1–C3, C2–H4; barrier 90.1 ± 0.9 kcal/mol, energy change -24.0 ± 0.8 kcal/mol

PC1=CCC[C:1]2(S1)C(Br)=N[CH2:2]2 → PC1=CCC/[C:1](=C(/Br)N=[CH2:2])S1 (ring opening): broken C1–C2; barrier 35.6 ± 0.8 kcal/mol, energy change -5.1 ± 0.8 kcal/mol

BrC1=NCC12CC[CH:2]=C([PH2:1])S2 → BrC1=NCC12CC[CH2:2]C(=[PH:1])S2 ([1,3] hydrogen shift): broken P1–H3; formed C2–H3; barrier 65.8 ± 0.8 kcal/mol, energy change +0.5 ± 0.8 kcal/mol

P[C:1]1=[CH:2]CCC2(CN=[C:3]2[Br:4])S1 → P[C@:1]1([Br:4])S[C@]23CC[C@H:2]1[C:3]2=NC3 (rearrangement): broken C3–Br4; formed C1–Br4, C2–C3; barrier 75.0 ± 0.8 kcal/mol, energy change +18.9 ± 0.8 kcal/mol

Br[C:3]1=[N:2]CC12CCC=C([PH2:1])S2 → Br[C@@:3]12[C@]3(CCC=C(S3)[PH:1]1)C[NH:2]2 (rearrangement): broken P1–H4; formed P1–C3, N2–H4; barrier 92.7 ± 0.8 kcal/mol, energy change +12.6 ± 0.8 kcal/mol

C[C:1](=[NH:2])[C@H:3]1[C@@H]2C[C@H:4]1[PH:5]2 → C[C@@H:1]1[NH:2][C@H:3]1[C@@H]1C[CH:4]=[P:5]1 (rearrangement): broken C3–C4, P5–H6; formed C1–H6, N2–C3; barrier 69.0 ± 2.1 kcal/mol, energy change -1.6 ± 0.6 kcal/mol

C[C:1]([C@H]1[C@@H]2C[C@H]1[PH:3]2)=[NH:2] → C[C@H:1]1[C@H]2[C@@H]3C[C@H]2[P:3]3[NH:2]1 (rearrangement): broken P3–H4; formed C1–H4, N2–P3; barrier 73.9 ± 0.6 kcal/mol, energy change -26.5 ± 0.6 kcal/mol

C1PSC(=[CH2:1])[NH:2]1.CO[C:3](SC)=[O:4] → CO[C:3](SC)([CH2:1]C1=[N:2]CPS1)[OH:4] (addition): broken N2–H5; formed C1–C3, H5–O4; barrier 21.7 ± 0.8 kcal/mol, energy change -5.2 ± 0.8 kcal/mol

C=C1NC[PH:1]S1.CO[C:2](SC)=[O:3] → C=C1NC[P:1]([O:3][CH:2](OC)SC)S1 (addition): broken P1–H4; formed P1–O3, H4–C2; barrier 59.1 ± 0.8 kcal/mol, energy change -5.0 ± 0.8 kcal/mol

C1PSC(=[CH2:1])[NH:2]1.CO[C:3](SC)=[O:4] → CO[CH:3](SC)[O:4][CH2:1]C1=[N:2]CPS1 (addition): broken N2–H5; formed C1–O4, H5–C3; barrier 61.0 ± 0.9 kcal/mol, energy change +9.0 ± 0.8 kcal/mol

C=C1NC[PH:1]S1.CS[C:3](=O)[O:2]C → C=C1NC[P:1]([O:2]C)S1.CS[CH:3]=O (exchange): broken P1–H4, O2–C3; formed P1–O2, H4–C3; barrier 64.3 ± 0.9 kcal/mol, energy change -3.8 ± 0.8 kcal/mol

CCC1=[C:1]=CC(C)[N:2]([NH2:3])[CH2:4]1 → CCC(/[CH:1]=C/C(C)[N:2]=[NH:3])=[CH2:4] (rearrangement): broken N2–C4, N3–H5; formed C1–H5; barrier 31.7 ± 2.1 kcal/mol, energy change -31.2 ± 0.7 kcal/mol

CC[C:1]1=C=[CH:2][CH:3]([CH3:4])N(N)C1 → CC[CH:1](C#[CH:2])CN(N)[CH:3]=[CH2:4] (rearrangement): broken C2–C3, C4–H5; formed C1–H5; barrier 43.2 ± 0.7 kcal/mol, energy change -5.7 ± 0.7 kcal/mol

COC(F)(O[CH:2]=[CH2:1])C(=O)[OH:3] → CO[C@@]1(F)O[C@H:2]([CH3:1])[O:3]C1=O (rearrangement): broken O3–H4; formed C1–H4, C2–O3; barrier 42.5 ± 0.7 kcal/mol, energy change -16.7 ± 0.7 kcal/mol

CO[C:3](F)(C(O)=[O:4])[O:2]C=[CH2:1] → CO/[C:3](F)=C(/O)[O:4][CH2:1]C=[O:2] ([3,3] sigmatropic shift): broken O2–C3; formed C1–O4; barrier 61.1 ± 0.7 kcal/mol, energy change +33.5 ± 0.7 kcal/mol

C=[CH:1][O:2][C:3](OC)(C(=O)O)[F:4] → C=[CH:1][F:4].CO[C:3](C(=O)O)=[O:2] (fragmentation): broken C1–O2, C3–F4; formed C1–F4; barrier 65.0 ± 0.7 kcal/mol, energy change -0.9 ± 0.7 kcal/mol

COC(F)(O[CH:2]=[CH2:1])C(=[O:3])[OH:4] → COC1(F)O[CH2:2][CH2:1][O:3]C1=[O:4] (rearrangement): broken O4–H5; formed C1–O3, C2–H5; barrier 66.4 ± 0.7 kcal/mol, energy change -5.1 ± 0.7 kcal/mol

COC(F)(C(=O)O)[O:3][CH:2]=[CH2:1] → COC(F)(C(=O)O)[OH:3].[CH:1]#[CH:2] (loss of acetylene): broken C1–H4, C2–O3; formed O3–H4; barrier 82.9 ± 0.7 kcal/mol, energy change +29.9 ± 0.7 kcal/mol

O=C(O)C(F)(O[CH:2]=[CH2:1])O[CH3:3] → O=C(O)[C@]1(F)O[C@@H:2]([CH3:1])[CH2:3]O1 (rearrangement): broken C3–H4; formed C1–H4, C2–C3; barrier 91.6 ± 0.7 kcal/mol, energy change -24.2 ± 0.7 kcal/mol

C=NO[C@:1]12[CH2:2][P:3]1[C@H:4]2C → C=NO[C:1](=[CH2:2])/[P:3]=[CH:4]/C (rearrangement): broken C1–C4, C2–P3; barrier 40.6 ± 0.6 kcal/mol, energy change -4.1 ± 0.6 kcal/mol

C=NO[C@:1]12[CH2:2][P:3]1[C@H:4]2C → C=NO/[C:1]([P:3]=[CH2:2])=[CH:4]/C (rearrangement): broken C1–C2, P3–C4; barrier 42.8 ± 0.6 kcal/mol, energy change -2.5 ± 0.6 kcal/mol

CN/[C:1](Br)=C\[NH:2][CH2:3][NH2:4] → CN[CH:1](Br)C=[NH:2].[CH2:3]=[NH:4] (fragmentation): broken N2–C3, N4–H5; formed C1–H5; barrier 49.4 ± 0.6 kcal/mol, energy change +14.6 ± 0.6 kcal/mol

CN/C(Br)=C\[NH:1][CH2:2][NH2:3] → CN/C(Br)=C\[N:1]=[CH2:2].[NH3:3] (loss of ammonia): broken N1–H4, C2–N3; formed N3–H4; barrier 55.1 ± 0.6 kcal/mol, energy change +12.6 ± 0.6 kcal/mol

C/C(=C(\[SiH3])[CH3:1])[CH2:2][Br:3] → CC(C([SiH3])=[CH2:1])=[CH2:2].[BrH:3] (loss of hydrogen bromide): broken C1–H4, C2–Br3; formed Br3–H4; barrier 40.6 ± 0.5 kcal/mol, energy change +19.6 ± 0.5 kcal/mol

C/C(=[C:1](/C)[SiH3])[CH2:2][Br:3] → CC([C:1](C)([SiH3])[Br:3])=[CH2:2] ([1,3] shift of a group): broken C2–Br3; formed C1–Br3; barrier 43.8 ± 2.1 kcal/mol, energy change -0.2 ± 0.5 kcal/mol

C/[C:1]([SiH3])=[C:2](/C)[CH2:3][Br:4] → C[C@:1]1([SiH3])[C@:2](C)([Br:4])[CH2:3]1 (rearrangement): broken C3–Br4; formed C1–C3, C2–Br4; barrier 54.4 ± 2.1 kcal/mol, energy change +7.3 ± 0.5 kcal/mol

C/[C:1]([SiH3:2])=[C:3](/C)CBr → C[C@H:1]1[SiH2:2][C@@:3]1(C)CBr (rearrangement): broken Si2–H4; formed C1–H4, Si2–C3; barrier 64.8 ± 2.1 kcal/mol, energy change +9.1 ± 0.5 kcal/mol

C/[C:1]([SiH3:2])=[C:3](/[CH3:4])[CH2:5][Br:6] → C[C:1]#[C:3][CH2:5][CH3:4].[SiH3:2][Br:6] (fragmentation): broken C1–Si2, C3–C4, C5–Br6; formed Si2–Br6, C4–C5; barrier 81.8 ± 0.6 kcal/mol, energy change +6.3 ± 0.5 kcal/mol

C/C(CBr)=C(/[CH3:1])[SiH3:2] → C/C(CBr)=C1/[CH2:1][SiH2:2]1.[H:3][H:4] (loss of hydrogen): broken C1–H3, Si2–H4; formed C1–Si2, H3–H4; barrier 95.9 ± 0.7 kcal/mol, energy change +47.9 ± 0.5 kcal/mol